Loss of propene, calculated (electronic energies, gas phase; products apart, ions in contact; closed-shell steps only; from a machine-learned potential)

(barrier, reaction energy; kcal/mol)
CCCS(=O)[O-]>>C=CC.[O-]SO  44.0 ± 0.5  38.1 ± 0.4
C=CCC(O)OC(C)(C)O>>C=CC.CC(C)(O)OC=O  45.1 ± 0.4  0.5 ± 0.4
COCC(=S)CC(C)C>>C=C(S)COC.C=CC  49.2 ± 0.7  27.2 ± 0.6
CC(C)CC=S>>C=CC.C=CS  50.1 ± 0.4  27.0 ± 0.4
CCCOC(=O)CN>>C=CC.NCC(=O)O  55.5 ± 0.6  15.5 ± 0.6
CCCC(C)=C=CN>>C=CC.CC#CCN  59.6 ± 0.6  26.4 ± 0.6
CCCC(C)/C(C)=C(/C)OC>>C/C=C(\C)C(C)OC.C=CC  60.6 ± 0.4  22.4 ± 0.5
C#C[C@@](C)(C(C)C)[C@@H](C)CO>>C=C=C(C)C(C)CO.C=CC  61.3 ± 0.4  18.8 ± 0.4
CC(C)=NSC(C)C>>C=CC.CC(C)N=S  63.5 ± 0.6  47.7 ± 2.1
CCCC(=S)CCl>>C=CC.S=CCCl  63.6 ± 2.1  28.8 ± 0.5
CC(C)C(=S)COC(F)(F)F>>C=CC.FC(F)(F)OCC=S  66.5 ± 0.8  29.6 ± 0.8
CC(=S)C(C)C>>C=CC.CC=S  69.8 ± 2.0  28.7 ± 0.4